Lowest calculated barriers found (electronic energies, gas phase; products apart, ions in contact; closed-shell steps only; machine-learned potential)

reactant: CCN(N)C(N)=O
product: CC[NH+](N)C(=N)[O-]
barrier: 198 ± 2 kJ/mol
reaction energy: 114 ± 2 kJ/mol

reactant: CCN(N)C(N)=O
product: CCN(N)C(=N)O
barrier: 203 ± 2 kJ/mol
reaction energy: 73 ± 2 kJ/mol

reactant: CCN(N)C(N)=O
product: C=C.N/N=C(/N)O
barrier: 279 ± 2 kJ/mol
reaction energy: 144 ± 2 kJ/mol

reactant: CCN(N)C(N)=O
product: CCO/C(N)=N/N
barrier: 299 ± 2 kJ/mol
reaction energy: 78 ± 2 kJ/mol

reactant: CCN(N)C(N)=O
product: C/C=N/C(N)=O.N
barrier: 302 ± 2 kJ/mol
reaction energy: -28 ± 2 kJ/mol

reactant: CCN(N)C(N)=O
product: C=C.NNC(N)=O
barrier: 347 ± 2 kJ/mol
reaction energy: 98 ± 2 kJ/mol

---

reactant: O=C1CP1C#CF
product: C=C1OC(F)=C=P1
barrier: 109 ± 9 kJ/mol
reaction energy: -28 ± 2 kJ/mol

reactant: O=C1CP1C#CF
product: O=C1CP=C=C1F
barrier: 113 ± 2 kJ/mol
reaction energy: -44 ± 9 kJ/mol

reactant: O=C1CP1C#CF
product: C=C1OP1C#CF
barrier: 144 ± 9 kJ/mol
reaction energy: 4 ± 2 kJ/mol

reactant: O=C1CP1C#CF
product: O=C1CC(F)=C=P1
barrier: 165 ± 9 kJ/mol
reaction energy: -63 ± 2 kJ/mol

reactant: O=C1CP1C#CF
product: O=C=CP=C=CF
barrier: 193 ± 2 kJ/mol
reaction energy: -130 ± 2 kJ/mol

---

reactant: C[Si@@]12C[C@@H]1SS2
product: C[Si](=S)CC=S
barrier: 62 ± 2 kJ/mol
reaction energy: -62 ± 2 kJ/mol

reactant: C[Si@@]12C[C@@H]1SS2
product: C=C[Si]1(C)SS1
barrier: 143 ± 2 kJ/mol
reaction energy: -131 ± 2 kJ/mol

---

reactant: CC1=C(C(C)N(C)O)C1
product: C/C=C1/CC1C.C=NO
barrier: 186 ± 3 kJ/mol
reaction energy: -5 ± 3 kJ/mol

reactant: CC1=C(C(C)N(C)O)C1
product: CC1=C(C(C)[NH+](C)[O-])C1
barrier: 189 ± 3 kJ/mol
reaction energy: 68 ± 3 kJ/mol

reactant: CC1=C(C(C)N(C)O)C1
product: C=NC(C)C1=C(C)C1.O
barrier: 247 ± 3 kJ/mol
reaction energy: -88 ± 3 kJ/mol

reactant: CC1=C(C(C)N(C)O)C1
product: C/N=C(/C)C1=C(C)C1.O
barrier: 248 ± 3 kJ/mol
reaction energy: -117 ± 3 kJ/mol

reactant: CC1=C(C(C)N(C)O)C1
product: C[C@@H]1N(C)[C@@]12C[C@]2(C)O
barrier: 266 ± 9 kJ/mol
reaction energy: -137 ± 3 kJ/mol

---

reactant: C=C(C)C(Br)C(=O)CN
product: CC1=CC(Br)(CN)OC1
barrier: 181 ± 3 kJ/mol
reaction energy: -23 ± 3 kJ/mol

reactant: C=C(C)C(Br)C(=O)CN
product: CC1(C)NCC(=O)C1Br
barrier: 253 ± 3 kJ/mol
reaction energy: -61 ± 3 kJ/mol

reactant: C=C(C)C(Br)C(=O)CN
product: C=C(C)[C@@H](Br)[C@]1(O)CN1
barrier: 257 ± 3 kJ/mol
reaction energy: 79 ± 3 kJ/mol

reactant: C=C(C)C(Br)C(=O)CN
product: CC(C)=CC(=O)C=[NH2+].[Br-]
barrier: 259 ± 9 kJ/mol
reaction energy: 162 ± 9 kJ/mol

reactant: C=C(C)C(Br)C(=O)CN
product: C=C(C)C(Br)/C(O)=C\N
barrier: 282 ± 3 kJ/mol
reaction energy: 31 ± 3 kJ/mol

reactant: C=C(C)C(Br)C(=O)CN
product: C=C1CO[C@@H](CN)[C@@H]1Br
barrier: 338 ± 3 kJ/mol
reaction energy: 18 ± 3 kJ/mol

---

reactant: CC1=C(F)C(C)C(C)(C)O1
product: C=C(C)C(C)/C(F)=C(/C)O
barrier: 246 ± 3 kJ/mol
reaction energy: 57 ± 3 kJ/mol

reactant: CC1=C(F)C(C)C(C)(C)O1
product: CC(=O)/C(F)=C(/C)C(C)C
barrier: 270 ± 3 kJ/mol
reaction energy: -5 ± 3 kJ/mol

reactant: CC1=C(F)C(C)C(C)(C)O1
product: C=C(C)[C@@H](C)[C@@H](F)C(C)=O
barrier: 283 ± 3 kJ/mol
reaction energy: 8 ± 3 kJ/mol

reactant: CC1=C(F)C(C)C(C)(C)O1
product: C=C(C)[C@@H](C)[C@H](F)C(C)=O
barrier: 285 ± 3 kJ/mol
reaction energy: 4 ± 3 kJ/mol

reactant: CC1=C(F)C(C)C(C)(C)O1
product: CC1=C(F)[C-](C)C(C)(C)[OH+]1
barrier: 355 ± 3 kJ/mol
reaction energy: 308 ± 3 kJ/mol